Calculated barriers for different R in [R]CBr with dimethylborane (gas phase, no zero-point energy; reactants and products apart; lowest routes found; ±2 kJ/mol)

R = chloromethyl: CBC.ClCCBr → CB(C)Br.CCCl

barrier, reaction energy (kJ/mol)
- 2-furyl  147  -155
- trifluoromethoxy  195  -161
- oxiranyl  200  -152
- allyl  207  -146
- chloromethyl  206  -151